Computed reactant, transition state and product (electronic energies, gas phase; from a machine-learned potential, ±0.04 eV)

[SiH3]/C=C\C=N\c1ccncc1 → C1=CN(c2ccncc2)[SiH2]C1

Reactant (Å):
C -0.04 -2.42 -2.12
C -1.11 -1.63 -1.99
C -1.16 -0.52 -1.04
N -0.20 -0.33 -0.23
Si 1.57 -2.27 -1.18
C -0.23 0.78 0.63
C -0.53 2.06 0.17
C -0.51 3.11 1.09
N -0.23 2.97 2.39
C 0.06 1.73 2.80
C 0.09 0.62 1.97
H -0.11 -3.21 -2.86
H -2.00 -1.78 -2.60
H -2.04 0.13 -1.04
H 2.45 -3.31 -1.77
H 1.43 -2.59 0.25
H 2.23 -0.97 -1.38
H -0.74 2.25 -0.87
H -0.73 4.12 0.76
H 0.29 1.62 3.85
H 0.34 -0.36 2.35

Transition state (Å), 1.44 eV above it:
C -0.26 -2.29 -2.12
C -1.41 -1.51 -2.07
C -1.35 -0.49 -1.12
N -0.26 -0.45 -0.36
Si 0.91 -1.88 -0.77
C -0.06 0.61 0.56
C -0.25 1.94 0.19
C -0.04 2.92 1.15
N 0.34 2.67 2.41
C 0.53 1.39 2.73
C 0.35 0.33 1.86
H -0.08 -2.97 -2.94
H -2.20 -1.54 -2.80
H -2.08 0.31 -1.05
H 2.31 -2.33 -1.01
H 0.71 -2.47 0.59
H 1.04 -0.92 -2.08
H -0.53 2.20 -0.82
H -0.17 3.96 0.89
H 0.83 1.20 3.75
H 0.50 -0.69 2.18

Product (Å), at -1.51 eV:
C -0.14 -2.26 -2.22
C -1.15 -1.15 -2.38
C -1.14 -0.19 -1.44
N -0.21 -0.33 -0.39
Si 0.63 -1.86 -0.56
C -0.02 0.64 0.58
C -0.53 1.94 0.49
C -0.28 2.84 1.52
N 0.43 2.56 2.61
C 0.92 1.32 2.68
C 0.74 0.35 1.72
H -0.62 -3.24 -2.24
H -1.85 -1.12 -3.20
H -1.81 0.65 -1.43
H 2.09 -1.67 -0.55
H 0.27 -2.79 0.53
H 0.59 -2.25 -3.03
H -1.09 2.27 -0.37
H -0.67 3.84 1.45
H 1.50 1.09 3.57
H 1.16 -0.64 1.87

Bond lengths, start to saddle to product (Å; atoms in order): Si5–H17 1.47, 1.63, 2.50; C1–H17 2.79, 1.90, 1.09; N4–Si5 2.79, 1.89, 1.76